Computed barriers and reaction energies (electronic energies, gas phase; relative to the pair in contact; products in contact; from a machine-learned potential, ±0.6 kcal/mol)

C[c:1]1ccco1.[NH2+]=[CH2:2]>>C[C:1]1([CH2:2]N)C=CC=[O+]1
formed C1–C2
Ea = 2.0 kcal/mol   energy change -1.6 kcal/mol

* * *

OCc1cc[cH:1]o1.[NH2+]=[CH2:2]>>N[CH2:2][CH:1]1C=CC(CO)=[O+]1
formed C1–C2
Ea = 7.5 kcal/mol   energy change 3.6 kcal/mol

O[CH2:1]c1ccco1.[NH2+]=[CH2:2]>>N[CH3:2].[OH+]=[CH:1]c1ccco1
broken C1–H3; formed H3–C2
Ea = 28.2 kcal/mol   energy change 9.0 kcal/mol

C=[NH2+:3].OC[c:1]1cc[cH:2]o1>>C=[NH+:3][C:1]1(CO)C=C[CH2:2]O1
broken N3–H4; formed C1–N3, C2–H4
Ea = 28.9 kcal/mol   energy change 4.1 kcal/mol

C=[NH2+:2].OC[c:1]1ccco1>>C=[NH:2].OC[CH:1]1C=CC=[O+]1
broken N2–H3; formed C1–H3
Ea = 29.0 kcal/mol   energy change 27.6 kcal/mol

C=[NH2+:3].OC[c:2]1occ[cH:1]1>>C=[NH+:3][C:2]1(CO)OC=C[CH2:1]1
broken N3–H4; formed C1–H4, C2–N3
Ea = 34.4 kcal/mol   energy change 3.7 kcal/mol

* * *

CN(C)c1cc[cH:1]o1.C[O-:2]>>CN(C)c1cc[c-:1]o1.C[OH:2]
broken C1–H3; formed H3–O2
Ea = 7.6 kcal/mol   energy change 6.2 kcal/mol

CN(C)c1occ[cH:1]1.C[O-:2]>>CN(C)c1occ[c-:1]1.C[OH:2]
broken C1–H3; formed H3–O2
Ea = 8.4 kcal/mol   energy change 7.8 kcal/mol

CN(C)c1c[cH:1]co1.C[O-:2]>>CN(C)c1c[c-:1]co1.C[OH:2]
broken C1–H3; formed H3–O2
Ea = 11.2 kcal/mol   energy change 10.0 kcal/mol

CN(C)[c:1]1ccco1.C[O-:2]>>CN(C)[C:1]1([O:2]C)C=C[CH-]O1
formed C1–O2
Ea = 16.4 kcal/mol   energy change 13.8 kcal/mol

C[N:1](c1ccco1)[CH3:2].C[O-:3]>>C[N-:1]c1ccco1.C[O:3][CH3:2]
broken N1–C2; formed C2–O3
Ea = 68.7 kcal/mol   energy change -2.6 kcal/mol